Calculated reaction energies (electronic energies, gas phase; relative to separate molecules; products apart, ions in contact; closed-shell steps only; machine-learned potential, ±0.6 kcal/mol)

From N=C1CCN1.NCN(P)C=S
* C=N.NC1=[NH+]CC1.P/N=C/[S-], reaction energy 10.5 kcal/mol
* N=C1CCN1C([S-])[NH+](P)CN, reaction energy 12.2 kcal/mol  (addition)

---

From C/C(=C\ON)N=O
* CC1=NOC1ON, reaction energy -0.7 kcal/mol  (ring closure (ring of 4))

---

From CC1=C(Cl)C(C)CCC1
* C.CC1=CCCC=C1Cl, reaction energy 20.6 kcal/mol  (loss of methane)
* C[C@H]1C[C@@H]2C[C@@H](C)[C@@]21Cl, reaction energy 29.6 kcal/mol
* C=C[C@H](C)[C@H](Cl)C(=C)C, reaction energy 25.5 kcal/mol
* C/C=C\CC/C(C)=C/Cl, reaction energy 24.8 kcal/mol

---

From CCCOCCC(=N)C=O
* CCCOCC[C]N.[C-]#[O+], reaction energy 36.5 kcal/mol  (loss of carbon monoxide)
* CCCOCCC1=NC1O, reaction energy 26.4 kcal/mol
* C=C.COCCC(=N)C=O, reaction energy 27.6 kcal/mol  (loss of ethylene)
* CCCOCC.N#CC=O, reaction energy 15.9 kcal/mol

---

From [SiH3][C@]12BOCC[C@H]1C2
* [SiH3][C@]12[BH2-][O+]=CC[C@H]1C2, reaction energy 41.8 kcal/mol  (hydrogen shift)
* BOCCC1CC1=[SiH2], reaction energy 57.9 kcal/mol
* BOCCC1C=C1[SiH3], reaction energy 54.0 kcal/mol
* B1OCC[C@H]2C[SiH2][C@@H]12, reaction energy -11.1 kcal/mol
* [SiH3]C1=CCCCOB1, reaction energy -2.8 kcal/mol
* CC1CCOB=C1[SiH3], reaction energy 31.6 kcal/mol

---

From C/C=C(/[C@@H](C)F)[C@H](C)O
* C=C/C(=C/C)C(C)F.O, reaction energy 11.6 kcal/mol  (loss of water)
* C=C/C(=C\C)C(C)F.O, reaction energy 11.3 kcal/mol  (loss of water)
* CC[C@](C)(C=O)[C@@H](C)F, reaction energy -9.6 kcal/mol